Easiest reactions found, calculated (electronic energies, gas phase; products apart; closed-shell steps only; machine-learned potential)

From CCN(C)C(C)C(=O)CF

| product | reaction energy (kcal/mol) | barrier (kcal/mol) | kind |
|---|---|---|---|
| C/C=C(/O)CF.C=NCC | 23.2 ± 0.7 | 63.8 ± 0.7 |  |
| C=C.CNC(C)C(=O)CF | 19.4 ± 0.7 | 68.8 ± 0.7 | loss of ethylene |

From NN1CCCC1P

| product | reaction energy (kcal/mol) | barrier (kcal/mol) | kind |
|---|---|---|---|
| N.PC1CCC=N1 | -14.4 ± 0.5 | 61.6 ± 2.1 | loss of ammonia |
| N=NCCCCP | 5.5 ± 0.5 | 107.4 ± 0.5 |  |

From C=COC(=O)OCF

| product | reaction energy (kcal/mol) | barrier (kcal/mol) | kind |
|---|---|---|---|
| C#C.O=C(O)OCF | 26.9 ± 0.6 | 57.5 ± 0.6 | loss of acetylene |
| O=CCC(=O)OCF | -7.3 ± 0.6 | 58.6 ± 0.6 | [1,3] shift of a group |
| C=COC(=O)F.C=O | 18.5 ± 0.6 | 64.2 ± 0.6 | loss of formaldehyde |
| C=COC=O.O=CF | 11.4 ± 0.6 | 85.6 ± 0.6 |  |
| C=C=O.O=COCF | 17.4 ± 0.6 | 91.8 ± 0.6 | loss of ketene |
| C=CO[C]O.O=CF | 50.7 ± 0.6 | 103.2 ± 0.6 |  |

From C[C@H]1COC[C@]2(C)C=C12

| product | reaction energy (kcal/mol) | barrier (kcal/mol) | kind |
|---|---|---|---|
| C=C1C=CC(C)COC1 | -36.5 ± 0.4 | 66.3 ± 0.4 |  |
| C[C@H]1CO[C@@H]2[C@]13C[C@@]23C | -9.4 ± 0.4 | 114.2 ± 0.4 |  |

From C#CC#CCN

| product | reaction energy (kcal/mol) | barrier (kcal/mol) | kind |
|---|---|---|---|
| C#CC1=[C-]C[NH2+]1 | 58.8 ± 0.4 | 62.2 ± 0.4 | ring closure (ring of 4) |
| C1=C=C[NH2+]C[C-]=1 | 71.5 ± 0.4 | 73.0 ± 0.4 | ring closure (ring of 6) |
| C#CC#C.C=N | 25.6 ± 0.4 | 75.8 ± 0.5 |  |
| C=C=C=C1CN1 | 18.4 ± 0.4 | 87.8 ± 0.5 |  |
| C#C/C=C1\CN1 | 9.3 ± 0.4 | 94.8 ± 0.5 |  |

From CC(C)(S)[C@H]1CC[Si@@H](O)C1

| product | reaction energy (kcal/mol) | barrier (kcal/mol) | kind |
|---|---|---|---|
| C[C@@H]1CC[Si@@H](O)SC1(C)C | -21.5 ± 0.7 | 49.6 ± 0.7 |  |
| CCC1C[SiH]([O-])[SH+]C1(C)C | 20.9 ± 0.7 | 71.4 ± 0.7 |  |
| C=CC(C[SiH2]O)C(C)(C)S | 24.9 ± 0.7 | 74.9 ± 0.7 |  |
| CC(C)=S.O[SiH]1CCCC1 | 20.0 ± 0.7 | 77.2 ± 0.7 |  |
| C[SiH](O)C/C=C/C(C)(C)S | 10.2 ± 0.7 | 88.4 ± 2.1 |  |

From CCP1CCON1C

| product | reaction energy (kcal/mol) | barrier (kcal/mol) | kind |
|---|---|---|---|
| CC/P=C/CONC | 28.3 ± 0.6 | 70.1 ± 0.6 |  |
| C=CP(CC)N(C)O | 12.3 ± 0.6 | 77.7 ± 0.6 |  |

From C[C@H](Br)[C@H]1N=CC[C@]12C=N2

| product | reaction energy (kcal/mol) | barrier (kcal/mol) | kind |
|---|---|---|---|
| C[C@H](Br)[C@H]1N=CC[C@H]1C#N | -41.7 ± 0.7 | 42.8 ± 2.2 |  |
| Br.C=C[C@H]1N=CC[C@]12C=N2 | 24.2 ± 0.7 | 54.3 ± 0.7 | loss of hydrogen bromide |
| C/C(Br)=C/N=C\CC1=CN1 | 52.4 ± 0.7 | 66.1 ± 0.7 |  |